Easiest reactions found, calculated (gas phase, electronic energies; relative to separate molecules; closed-shell steps only)

reaction, reaction energy, barrier (kJ/mol)
CC(C)CNN.O=C1C=CCO1>>CC(C)CN(N)C(=O)/C=C\CO,-41 ± 4,124 ± 4
C[C@H]1[C@H](Cl)[C@H]2NN12>>C[C@@H]1[N-][NH+]=C[C@H]1Cl,-73 ± 2,189 ± 9